Loss of ketene: 9 computed examples (gas phase, electronic energies; products apart; closed-shell steps only)

(barrier, reaction energy; eV)
C#COCCC(=O)SC | C=C=O.C=CC(=O)SC | 1.33 ± 0.03 | -0.78 ± 0.03
C=NP(O)C(=C)O | C/N=P/O.C=C=O | 1.93 ± 0.03 | +0.49 ± 0.02
C=C(O)CC(=N)CCC | C=C(N)CCC.C=C=O | 1.98 ± 0.03 | +0.98 ± 0.03
C=C(O)C(C)(O)/C=C/Br | C/C(O)=C\CBr.C=C=O | 2.13 ± 0.03 | +0.46 ± 0.03
C=C(O)C(C)(O)/C=C/Br | C/C(O)=C/CBr.C=C=O | 2.25 ± 0.03 | +0.39 ± 0.03
CC#CC(C)(C)C(C)=O | C=C=O.CC=C=C(C)C | 3.04 ± 0.09 | +1.24 ± 0.02
CC#CC(C)(C)C(C)=O | C=C=O.CC#CC(C)C | 3.83 ± 0.02 | +1.22 ± 0.02
C=C(O)CC(=N)CCC | C=C=O.CCCC(C)=N | 4.08 ± 0.03 | +0.82 ± 0.03
CCSC1CCC(=O)S1 | C=C=O.CCSC1CS1 | 4.09 ± 0.09 | +2.20 ± 0.03